Calculated barriers (electronic energies, gas phase; ±2 kJ/mol)

Start: C#C/C(S)=C(\O)S
- C=C=C(S)C(=O)S: Ea = 143 kJ/mol  ([1,5] hydrogen shift)
- C#CC(S)=C=S.O: Ea = 193 kJ/mol  (loss of water)
- C#CC(S)C(O)=S: Ea = 194 kJ/mol
- C#CC(=S)C(O)=S.[H][H]: Ea = 212 kJ/mol  (loss of hydrogen)
- [S-]c1cc[oH+]c1S: Ea = 347 kJ/mol

---

Start: C=C/C=C/COC=C
- C=CC(C=C)CC=O: Ea = 159 kJ/mol  ([3,3] sigmatropic shift)